Computed reactions, easiest found (electronic energies, gas phase; reactants and products apart; from a machine-learned potential)

{"reactant": "CCSC(=O)S", "reactions_kcal_mol": [{"product": "CCSC(O)=S", "barrier": 32.1, "reaction_energy": 5.3, "error": 0.4, "type": "[1,3] hydrogen shift"}, {"product": "CCS.O=C=S", "barrier": 35.2, "reaction_energy": -2.3, "error": 0.4}, {"product": "C=C.OC(=S)S", "barrier": 55.6, "reaction_energy": 32.3, "error": 0.4, "type": "loss of ethylene"}, {"product": "CCOC(=S)S", "barrier": 60.6, "reaction_energy": 13.2, "error": 0.4, "type": "[1,3] shift of a group"}, {"product": "C=C.O=C(S)S", "barrier": 73.3, "reaction_energy": 28.6, "error": 0.4, "type": "loss of ethylene"}, {"product": "O=C1CCS1.S", "barrier": 85.9, "reaction_energy": 17.6, "error": 0.4, "type": "loss of hydrogen sulfide"}]}

{"reactant": "CN.O.O/C=C/O", "reactions_kcal_mol": [{"product": "CN.O.O=CCO", "barrier": 9.9, "reaction_energy": -11.8, "error": 0.5}]}

{"reactant": "C=[N+](C)[O-].CC(=O)/C=C/O", "reactions_kcal_mol": [{"product": "CC(=O)[C@@H]1ON(C)C[C@H]1O", "barrier": 11.3, "reaction_energy": -26.1, "error": 0.8, "type": "[3+2] cycloaddition"}, {"product": "C=NC.CC(=O)[C@@H]1O[C@H]1O", "barrier": 54.0, "reaction_energy": -16.0, "error": 2.1}]}

{"reactant": "CCC1=CC1/C(C)=C\\Cl", "reactions_kcal_mol": [{"product": "CC=C=C/C=C(\\C)CCl", "barrier": 47.2, "reaction_energy": -19.6, "error": 0.6}, {"product": "CCC1=C(/C(C)=C\\Cl)C1", "barrier": 63.4, "reaction_energy": -2.7, "error": 0.6, "type": "[1,3] hydrogen shift"}]}

{"reactant": "Cl.O/C=C\\C1CCC1", "reactions_kcal_mol": [{"product": "OC(Cl)CC1CCC1", "barrier": 23.1, "reaction_energy": -19.2, "error": 0.6, "type": "addition"}]}

{"reactant": "CC1=NN2OC1=C2F", "reactions_kcal_mol": [{"product": "CC1=NC12ON=C2F", "barrier": 2.3, "reaction_energy": -91.6, "error": 2.1, "type": "[1,3] shift of a group"}, {"product": "CC1=NN=C(F)C1=O", "barrier": 5.3, "reaction_energy": -148.8, "error": 2.1, "type": "ring opening"}, {"product": "Cc1nnoc1[C]F", "barrier": 6.8, "reaction_energy": -85.4, "error": 2.1, "type": "ring opening"}]}

{"reactant": "C=CC=C.CS/C=C\\O", "reactions_kcal_mol": [{"product": "CS[C@@H]1CC=CC[C@@H]1O", "barrier": 26.4, "reaction_energy": -40.0, "error": 0.6, "type": "[4+2] cycloaddition"}, {"product": "C=C[C@@H](C)[C@H](C=O)SC", "barrier": 30.8, "reaction_energy": -26.4, "error": 0.6, "type": "addition"}]}

{"reactant": "C#[N+][O-].O/C=C\\c1ccc(C(F)(F)F)cc1", "reactions_kcal_mol": [{"product": "O/C=C\\[C@@]12C=CC(C(F)(F)F)=C[C@@H]1C=NO2", "barrier": 20.8, "reaction_energy": -13.2, "error": 1.1, "type": "[3+2] cycloaddition"}, {"product": "O/C=C\\C1=C[C@@H]2ON=C[C@]2(C(F)(F)F)C=C1", "barrier": 21.5, "reaction_energy": -11.8, "error": 1.1, "type": "cycloaddition"}, {"product": "O/C=C\\C1=C[C@@H]2C=NO[C@]2(C(F)(F)F)C=C1", "barrier": 22.1, "reaction_energy": -11.8, "error": 1.1, "type": "[3+2] cycloaddition"}, {"product": "O/C=C\\[C@@]12C=CC(C(F)(F)F)=C[C@@H]1ON=C2", "barrier": 25.4, "reaction_energy": -7.0, "error": 1.1, "type": "cycloaddition"}, {"product": "C=[N+]([O-])C(C=O)c1ccc(C(F)(F)F)cc1", "barrier": 31.5, "reaction_energy": -21.4, "error": 1.1, "type": "addition"}]}